Calculated relative energies of isomers, kcal/mol (gas phase, no zero-point energy; best shapes found; from a machine-learned potential, ±0.8 kcal/mol)

| isomer | energy |
|---|---|
| C[C@@H]1N[C@@](CN)(CP)CCO1 | 0 |
| C[C@H]1OCC[C@@](C)(CN)N1P | 5 |
| CC(N)OCC/C(=C\P)CN | 18 |
| C=CNC(CN)(CP)CCO | 19 |
| C/C=N\C(CN)(CP)CCO | 21 |
| C=COCCC(N)(CN)CP | 22 |